Computed barriers and reaction energies (gas phase, electronic energies; relative to separate molecules; machine-learned potential)

COC(/C=[CH:1]\N)=[O:2].C[SH:3] → CO/C(=C/[CH:1](N)[S:3]C)[OH:2] (addition): broken S3-H4; formed C1-S3, O2-H4; Ea = 31.2 ± 0.7 kcal/mol   reaction energy +14.0 ± 0.6 kcal/mol

CO[C:1](/C=C\N)=[O:2].S[CH3:3] → CO[C:1](/C=C\N)([OH:2])[CH2:3]S (addition): broken C3-H4; formed C1-C3, O2-H4; Ea = 79.4 ± 0.6 kcal/mol   reaction energy +11.0 ± 0.6 kcal/mol


C#C/C=C/[C:1](OC)=[O:2].C[SH:3] → C#C/C=C/[C:1](OC)([OH:2])[S:3]C (addition): broken S3-H4; formed C1-S3, O2-H4; Ea = 39.5 ± 0.7 kcal/mol   reaction energy +7.0 ± 0.7 kcal/mol

COC(=O)/[CH:1]=C/C#[CH:2].C[SH:3] → COC(=O)[CH:1](C=C=[CH2:2])[S:3]C (addition): broken S3-H4; formed C1-S3, C2-H4; Ea = 40.5 ± 0.7 kcal/mol   reaction energy -19.8 ± 0.7 kcal/mol

COC(=O)/[CH:1]=C/C#[CH:2].C[SH:3] → COC(=O)[CH2:1]C=C=[CH:2][S:3]C (addition): broken S3-H4; formed C1-H4, C2-S3; Ea = 41.7 ± 2.1 kcal/mol   reaction energy -22.8 ± 0.7 kcal/mol

C#C/[CH:1]=C/C(OC)=[O:2].S[CH3:3] → C#C[CH:1](/C=C(/OC)[OH:2])[CH2:3]S (addition): broken C3-H4; formed C1-C3, O2-H4; Ea = 57.2 ± 0.7 kcal/mol   reaction energy +4.9 ± 0.7 kcal/mol


CO[C:1](/C=C/c1ccc(Cl)cc1)=[O:2].C[SH:3] → CO[C:1](/C=C/c1ccc(Cl)cc1)([OH:2])[S:3]C (addition): broken S3-H4; formed C1-S3, O2-H4; Ea = 39.5 ± 1.1 kcal/mol   reaction energy +5.8 ± 1.1 kcal/mol

COC(=O)/[CH:2]=[CH:1]/c1ccc(Cl)cc1.C[SH:3] → COC(=O)[CH2:2][CH:1](c1ccc(Cl)cc1)[S:3]C (addition): broken S3-H4; formed C1-S3, C2-H4; Ea = 43.8 ± 1.1 kcal/mol   reaction energy -18.7 ± 1.1 kcal/mol

COC(=O)/[CH:2]=[CH:1]/c1ccc(Cl)cc1.C[SH:3] → COC(=O)[CH:2]([CH2:1]c1ccc(Cl)cc1)[S:3]C (addition): broken S3-H4; formed C1-H4, C2-S3; Ea = 51.9 ± 2.3 kcal/mol   reaction energy -18.4 ± 1.1 kcal/mol


COC(/C=[CH:1]\Cl)=[O:2].C[SH:3] → CO/C(=C/[CH:1](Cl)[S:3]C)[OH:2] (addition): broken S3-H4; formed C1-S3, O2-H4; Ea = 25.3 ± 0.7 kcal/mol   reaction energy -2.6 ± 0.6 kcal/mol

COC(=O)/[CH:2]=[CH:1]\Cl.C[SH:3] → COC(=O)[CH2:2][CH:1](Cl)[S:3]C (addition): broken S3-H4; formed C1-S3, C2-H4; Ea = 42.4 ± 0.6 kcal/mol   reaction energy -26.3 ± 0.6 kcal/mol

COC(/C=[CH:1]\Cl)=[O:2].S[CH3:3] → CO/C(=C/[CH:1](Cl)[CH2:3]S)[OH:2] (addition): broken C3-H4; formed C1-C3, O2-H4; Ea = 65.2 ± 0.6 kcal/mol   reaction energy -3.5 ± 0.6 kcal/mol